Isomers, calculated energies in kJ/mol (electronic energies, gas phase; best shapes found; machine-learned potential, ±2 kJ/mol)

| isomer | energy |
|---|---|
| C=CCC(C)(N)C#N | 0 |
| C[C@H]1C[C@@](C)(C#N)N1 | 26 |
| C=CCN=C=C(C)N | 152 |

---

| isomer | energy |
|---|---|
| C#CC(C)(N)C#N | 0 |
| C=C1NC1(C)C#N | 7 |
| CC1(C#N)[C-]=C[NH2+]1 | 228 |

---

| isomer | energy |
|---|---|
| CC1=NCB/C1=C(\C)Cl | 0 |
| C=C1NCB/C1=C(\C)Cl | 31 |
| CC1=C(C(C)Cl)BC=N1 | 58 |
| C[C@]1(Cl)[C@@H]2BC=N[C@@]21C | 67 |
| CC1=[N+]=C[BH2-]/C1=C(\C)Cl | 116 |

---

| isomer | energy |
|---|---|
| CC#C[C@]1(C)C[C@@H]1CCl | 0 |
| CC#C[C@]1(C)[C@H](C)[C@H]1Cl | 5 |
| CC#C[C@]1(C)[C@@H](C)[C@H]1Cl | 10 |
| C=C=C=C(C)C(C)CCl | 14 |

---

| isomer | energy |
|---|---|
| NCC(S)C=O | 0 |
| N[C@H]1S[C@H]1CO | 13 |
| C=C(S)C(N)O | 21 |
| N/C=C(/S)CO | 29 |
| NCC(=S)CO | 33 |
| NCC1(S)CO1 | 87 |

---

| isomer | energy |
|---|---|
| CC(=O)OCC(N)(C#N)CO | 0 |
| CC(=O)NC(C#N)(CO)CO | 7 |
| CC(=O)O[CH-]C([NH3+])(C#N)CO | 273 |